Computed activation energies (gas phase, electronic energies; relative to the pair in contact)

product, barrier (kcal/mol)

Reactions of C=C=Cc1cccs1.[BH4-]
[BH3-]C/C=C/c1cccs1	17.9 ± 0.7  (addition)
B.C=C[CH-]c1cccs1	20.0 ± 0.6  (hydrogen transfer between molecules)
[BH3-][C@@H]1C=C[C@@H](C=C=C)S1	53.4 ± 0.6  (addition)
C=C1[BH2-]C1c1cccs1.[H][H]	58.0 ± 0.7

---

Reactions of C=C=C[N+](=O)[O-].[BH4-]
[BH3-]C/C=C/[N+](=O)[O-]	9.0 ± 0.5  (addition)

---

Reactions of C#CCC=C=C.[BH4-]
B.C#CC/C=C\[CH2-]	23.1 ± 0.6  (hydrogen transfer between molecules)

---

Reactions of C=C=CC=C.[BH4-]
B.C=C[CH-]C=C	17.3 ± 0.4  (hydrogen transfer between molecules)
[BH3-]C/C=C/C=C	18.0 ± 0.5  (addition)

---

Reactions of C=C=CCc1ccccc1.[BH4-]
B.[CH2-]/C=C/Cc1ccccc1	21.4 ± 0.8  (hydrogen transfer between molecules)
B.[CH2-]/C=C\Cc1ccccc1	25.4 ± 0.8  (hydrogen transfer between molecules)
B.C=[C-]C=C.c1ccccc1	63.8 ± 0.9
[BH3-][C@@H]1C=CC=C[C@H]1CC=C=C	78.3 ± 0.8  (addition)

---

Reactions of C=C=C.[BH4-]
B.C=C[CH2-]	23.2 ± 0.3  (hydrogen transfer between molecules)

---

Reactions of C=C=CCC=C.[BH4-]
B.C=CC/C=C/[CH2-]	23.4 ± 0.5  (hydrogen transfer between molecules)
B.C=CC/C=C\[CH2-]	25.1 ± 0.5  (hydrogen transfer between molecules)
C=C=CCC1[BH2-]C1.[H][H]	71.7 ± 2.1

---

Reactions of C=C=CC(C)(C)C.[BH4-]
[BH3-]C/C=C/C(C)(C)C	22.8 ± 0.6  (addition)
B.[CH2-]/C=C\C(C)(C)C	24.9 ± 0.6  (hydrogen transfer between molecules)
[BH3-]C=C=CC(C)(C)C.[H][H]	61.5 ± 0.6

---

Reactions of C=C=CBr.[Br-]
C#CCBr.[Br-]	18.2 ± 0.5
[CH2-]/C(Br)=C\Br	24.5 ± 0.4  (addition)
BrBr.C#C[CH2-]	45.4 ± 2.0  (halogen transfer)
CC#CBr.[Br-]	45.5 ± 0.4  (hydrogen shift, carried by another molecule)

---

Reactions of C=C=CC1CC1.[Br-]
C=[C-]/C=C/CCBr	41.2 ± 0.5
BrC1CC1.C#C[CH2-]	83.0 ± 0.6  (substitution at carbon)

---

Reactions of C=C=CC#N.[Br-]
C=C(Br)[CH-]C#N	13.3 ± 0.5  (addition)
CC#CC#N.[Br-]	36.2 ± 0.4  (hydrogen shift, carried by another molecule)
C#CCC#N.[Br-]	37.4 ± 0.4  (hydrogen shift, carried by another molecule)
C=C=C=C=N.[Br-]	38.4 ± 0.4  (hydrogen shift, carried by another molecule)
C=C=CBr.[C-]#N	67.7 ± 0.5  (substitution at carbon)

---

Reactions of C#CCC=C=C.[Br-]
C=CC(=C)Br.[C-]#C	54.0 ± 0.6
C#CCBr.[CH-]=C=C	69.0 ± 0.5
C=C=CBr.[CH-]=C=C	74.9 ± 0.7  (substitution at carbon)